Isomers by computed energy, kJ/mol (gas phase, electronic energies; best shapes found; ±3 kJ/mol)

| isomer | energy |
|---|---|
| CSSC1=NOC1 | 0 |
| C=C(N=O)SSC | 19 |
| CSN1OCC1=S | 36 |

| isomer | energy |
|---|---|
| N#CCC1C=NC=CN1 | 0 |
| N#CCN1C=CNC=C1 | 58 |
| C=C=NC1C=NC=CN1 | 118 |
| N#CC[N+]1=CCN=C[CH-]1 | 128 |